Calculated start, saddle point and product (gas phase, electronic energies; ±0.5 kcal/mol)

N[C@@]1(CP[SiH3])CC[C@H]1O → N.OC1CC=C1CP[SiH3] (loss of ammonia)

23
reactant, positions in Å
N 0.61 0.24 1.93
C 0.30 0.59 0.55
C -0.63 -0.39 -0.16
P 0.05 -2.13 -0.23
Si -1.71 -3.10 -1.21
C -0.15 2.05 0.35
C 0.85 2.17 -0.83
C 1.57 0.91 -0.30
O 2.66 1.24 0.51
H 0.60 -0.75 2.09
H -0.04 0.67 2.57
H -1.62 -0.37 0.32
H -0.76 -0.07 -1.19
H -0.33 -2.55 1.06
H -2.99 -2.72 -0.57
H -1.55 -4.56 -1.15
H -1.74 -2.67 -2.62
H -1.20 2.21 0.15
H 0.16 2.67 1.19
H 0.37 2.01 -1.79
H 1.46 3.06 -0.87
H 1.86 0.16 -1.04
H 2.41 0.95 1.40

23
transition state, 73.2 kcal/mol above the reactant
N 0.39 0.40 1.81
C 0.15 0.64 0.33
C -0.76 -0.40 -0.29
P -0.06 -2.14 -0.24
Si -1.86 -3.24 -0.98
C -0.14 2.13 0.30
C 1.01 2.35 -0.70
C 1.50 0.92 -0.40
O 2.63 0.83 0.45
H 1.33 0.06 2.00
H -0.32 -0.17 2.28
H -1.75 -0.35 0.16
H -0.87 -0.15 -1.35
H -0.34 -2.42 1.12
H -3.10 -2.80 -0.30
H -1.67 -4.69 -0.78
H -2.00 -2.96 -2.43
H -1.15 2.47 0.04
H 0.26 1.55 1.87
H 0.72 2.45 -1.76
H 1.73 3.14 -0.49
H 1.68 0.27 -1.25
H 2.82 1.72 0.76

23
product, +13.1 kcal/mol relative to the reactant
N 0.03 1.64 2.80
C 0.04 0.55 -0.55
C -0.86 -0.62 -0.58
P -0.31 -1.80 -1.93
Si -1.55 -3.58 -1.33
C -0.04 1.85 -0.88
C 1.38 2.18 -0.49
C 1.52 0.65 -0.18
O 1.92 0.24 1.09
H -0.36 1.17 3.61
H -0.74 1.84 2.16
H -0.85 -1.13 0.39
H -1.89 -0.31 -0.80
H 0.84 -2.29 -1.27
H -1.53 -3.80 0.13
H -1.03 -4.77 -2.02
H -2.95 -3.34 -1.75
H -0.83 2.45 -1.31
H 0.39 2.53 3.12
H 2.03 2.57 -1.27
H 1.49 2.79 0.41
H 2.17 0.14 -0.89
H 1.32 0.67 1.74

Changing bonds at start, saddle and product (Å; atoms numbered as listed): N1–C2 1.45, 1.52, 3.52; C6–H19 1.09, 1.72, 4.08; N1–H19 2.58, 1.16, 1.01


CNC1CCC1 → C=CCCNC

17
reactant, positions in Å
C 0.84 -2.00 -0.90
N 0.53 -0.61 -1.16
C 0.33 0.14 0.05
C -1.00 -0.10 0.80
C -1.05 1.42 1.08
C -0.07 1.62 -0.10
H 1.70 -2.15 -0.24
H -0.02 -2.47 -0.42
H 1.02 -2.53 -1.83
H 1.29 -0.19 -1.69
H 1.17 0.05 0.76
H -1.00 -0.78 1.65
H -1.77 -0.39 0.08
H -2.02 1.91 1.02
H -0.59 1.67 2.03
H -0.61 1.76 -1.03
H 0.70 2.38 -0.00

17
transition state, 69.1 kcal/mol above the reactant
C 2.26 -1.43 -0.60
N 1.27 -0.47 -1.06
C 0.17 -0.25 -0.27
C -2.42 0.51 1.28
C -1.22 1.11 0.86
C -0.79 0.85 -0.58
H 2.77 -1.11 0.31
H 1.76 -2.38 -0.40
H 3.00 -1.60 -1.38
H 1.67 0.37 -1.45
H -0.27 -1.14 0.16
H -2.77 0.61 2.30
H -2.90 -0.24 0.66
H -0.99 2.10 1.24
H -0.19 0.48 1.26
H -1.62 0.60 -1.25
H -0.27 1.72 -0.99

17
product, -1.8 kcal/mol relative to the reactant
C 2.29 -1.46 -0.72
N 1.19 -0.58 -1.06
C 0.38 -0.23 0.10
C -2.85 0.88 1.05
C -1.55 1.14 0.89
C -0.74 0.72 -0.29
H 2.92 -1.08 0.09
H 1.89 -2.42 -0.40
H 2.91 -1.63 -1.59
H 1.56 0.27 -1.47
H -0.05 -1.15 0.49
H -3.38 1.20 1.93
H -3.41 0.35 0.29
H -1.03 1.67 1.68
H 0.98 0.21 0.91
H -1.37 0.25 -1.04
H -0.29 1.61 -0.75

Bond lengths, start to saddle to product (Å; atoms in order): C3–C4 1.54, 3.11, 3.55; C5–H15 1.09, 1.27, 2.70; C3–H15 2.66, 1.73, 1.10